Calculated reactions, lowest barriers found (gas phase, no zero-point energy; relative to separate molecules; closed-shell steps only; machine-learned potential, ±3 kJ/mol)

{"reactant": "CC(C)CN=C=O.CP(C)C", "reactions_kj_mol": [{"product": "CC(=O)N(CC(C)C)P(C)C", "barrier": 306, "reaction_energy": -81}]}